Easiest reactions found, calculated (electronic energies, gas phase; products apart; closed-shell steps only)

From OCC/C=C/[C@@H]1C[C@@H]1OC(F)(F)F

| product | barrier (kJ/mol) | reaction energy (kJ/mol) | kind |
|---|---|---|---|
| C/C(=C/C=C/CCO)OC(F)(F)F | 293 ± 4 | -51 ± 4 |  |
| FC(F)(F)O[C@H]1C[C@H]1C[C@@H]1CCO1 | 305 ± 4 | 40 ± 4 |  |
| C=C(/C=C/CCO)COC(F)(F)F | 312 ± 4 | -40 ± 4 |  |
| FC(F)(F)O[C@H]1C[C@H]1[C@@H]1CCCO1 | 320 ± 4 | -35 ± 4 |  |

From COC/C=C/[C@@H]1C[C@H]1C(F)F

| product | barrier (kJ/mol) | reaction energy (kJ/mol) | kind |
|---|---|---|---|
| COC/C=C/C(C)=C\C(F)F | 309 ± 9 | -41 ± 3 |  |

From C=CC/C=C/[C@@H]1C[C@H]1CC

| product | barrier (kJ/mol) | reaction energy (kJ/mol) | kind |
|---|---|---|---|
| C=CCC/C=C\C=C\CC | 253 ± 2 | -39 ± 2 |  |
| C=CC/C=C/CC(=C)CC | 284 ± 9 | -27 ± 2 |  |

From CC(=O)N[C@@H]1C[C@H]1/C=C/[N+](=O)[O-]

| product | barrier (kJ/mol) | reaction energy (kJ/mol) | kind |
|---|---|---|---|
| CC(=O)N[C@@H]1C[C@H]1/C=C/ON=O | 258 ± 4 | 8 ± 4 | [1,2] shift of a group |
| CC(=O)N[C@@H]1[C@H]2[C@@H](/C=[N+](/[O-])O)[C@@H]12 | 272 ± 4 | 138 ± 4 |  |

From CO/C=C/[C@@H]1C[C@H]1CC(=O)O

| product | barrier (kJ/mol) | reaction energy (kJ/mol) | kind |
|---|---|---|---|
| C=C(/C=C\COC)CC(=O)O | 254 ± 2 | -5 ± 2 |  |
| CO/C=C/C=C(/C)CC(=O)O | 304 ± 9 | -47 ± 2 |  |
| CO/C=C/[C@@H]1C[C@H]1C.O=C=O | 331 ± 2 | -17 ± 2 | loss of carbon dioxide |

From CC(=O)[C@@H]1C[C@H]1/C=C\C1CC1

| product | barrier (kJ/mol) | reaction energy (kJ/mol) | kind |
|---|---|---|---|
| C=C/C=C\C[C@@H]1C[C@H]1C(C)=O | 250 ± 9 | -34 ± 2 |  |
| CC(=O)C(C)/C=C\C=C1CC1 | 311 ± 9 | 16 ± 2 |  |

From COC[C@@H]1C[C@@H]1/C=C/NC(C)=O

| product | barrier (kJ/mol) | reaction energy (kJ/mol) | kind |
|---|---|---|---|
| COC[C@@H]1C[C@@H]1/C=C/N=C(\C)O | 193 ± 4 | 52 ± 4 | [1,3] hydrogen shift |
| COC[C@@H]1C[C@@H]1C/C=N/C(C)=O | 312 ± 4 | 33 ± 4 | [1,3] hydrogen shift |
| COC[C@@H]1C[C@@H]1C/C=N\C(C)=O | 333 ± 4 | 39 ± 4 |  |
| C.COC[C@@H]1C[C@@H]1/C=C/N=C=O | 370 ± 4 | 70 ± 4 | loss of methane |

From FC(F)[C@@H]1C[C@H]1/C=C/Br

| product | barrier (kJ/mol) | reaction energy (kJ/mol) | kind |
|---|---|---|---|
| C=C(/C=C\CBr)C(F)F | 249 ± 9 | -26 ± 3 |  |
| CC(C=C=CBr)C(F)F | 268 ± 9 | 22 ± 3 |  |
| Br.C#C[C@@H]1C[C@H]1C(F)F | 307 ± 3 | 127 ± 3 | loss of hydrogen bromide |
| F/C=C/C(/C=C/Br)CF | 348 ± 3 | 20 ± 3 |  |